Easiest reactions found, calculated (gas phase, electronic energies; reactants and products apart; closed-shell steps only)

reaction, barrier, reaction energy (kJ/mol)
OB(O)CBr.c1cc[nH]c1 -> O.OB(CBr)n1cccc1 | 149 ± 3 | 34 ± 3
OB(O)CBr.c1cc[nH]c1 -> OB(CBr)OC1CC=CN1 | 216 ± 3 | 40 ± 3
OB(O)CBr.c1cc[nH]c1 -> OB(O)[C@@H]1C=C[C@H](CBr)N1 | 277 ± 3 | 11 ± 3
C=CCCBr.C=CO -> CC(CC=O)CCBr | 117 ± 2 | -139 ± 2
C=CCCBr.C=CO -> O=CCCCCCBr | 120 ± 2 | -134 ± 2
C=CCCBr.C=CO -> C=COC(C)CCBr | 211 ± 2 | -79 ± 2
C1=CCC=C1.FC(F)CBr -> FC(F)(CBr)C1C=CCC1 | 229 ± 3 | -104 ± 3
C1=CCC=C1.FC(F)CBr -> FC(F)C(Br)C1CC=CC1 | 349 ± 3 | -81 ± 3
C1=CCC=C1.FC(F)CBr -> FC(F)(CBr)C1CC=CC1 | 370 ± 4 | -104 ± 3
BrCC1CCC1.C=CC=C -> C=CC(C)C1(CBr)CCC1 | 206 ± 9 | -93 ± 3
BrCC1CCC1.C=CC=C -> C=C[C@@H](C)[C@H](Br)C1CCC1 | 363 ± 3 | -96 ± 3
C/N=C/NN.CN(S)CCO -> CNC(NN)OCCN(C)S | 142 ± 3 | -28 ± 3
C/N=C/NN.CN(S)CCO -> CN(CCO)SN(C)CNN | 308 ± 4 | -23 ± 3
C/C=C(/NO)N(C)C -> CC(O)C(=N)N(C)C | 179 ± 9 | -202 ± 2
C/C=C(/NO)N(C)C -> C/C=C(/[N-]O)[NH+](C)C | 183 ± 2 | 138 ± 2